Calculated reactions, lowest barriers found (gas phase, electronic energies; relative to separate molecules; products apart, ions in contact; machine-learned potential, ±0.03 eV)

BO.FC(F)[SiH2]Cl

| product | barrier (eV) | reaction energy (eV) |
|---|---|---|
| FC(F)[SiH2][OH+][BH2-]Cl | 0.53 | -0.01 |
| OB[SiH](Cl)C(F)F.[H][H] | 1.34 | 0.30 |
| OBC(F)F.[SiH3]Cl | 1.58 | -0.28 |
| BO[SiH](Cl)C(F)F.[H][H] | 1.63 | -0.83 |
| OBC(F)(F)[SiH2]Cl.[H][H] | 1.98 | 0.17 |

NC(=O)[SiH2]Cl.NO

| product | barrier (eV) | reaction energy (eV) |
|---|---|---|
| NC(=O)[SiH2][NH2+]O.[Cl-] | 0.46 | 0.15 |
| NC(=O)[SiH](N)Cl.O | 1.65 | -3.13 |

N=C1NC1S.NCCC1=CC1

| product | barrier (eV) | reaction energy (eV) |
|---|---|---|
| NCCC1(NC2=NC2S)CC1 | 0.95 | -2.33 |

NC(=O)[SiH2]Cl.c1c[nH]cn1

| product | barrier (eV) | reaction energy (eV) |
|---|---|---|
| NC(=O)[Si@@H](Cl)[C@@H]1C=NCN1 | 1.40 | -0.08 |
| NC(=O)[Si@@H](Cl)[C@H]1N=CCN1 | 1.47 | -0.03 |
| NC(=O)[SiH](Cl)N1C=CNC1 | 1.81 | -0.44 |
| N[C@@]1([SiH2]Cl)O[C@H]2N=C[C@@H]1N2 | 1.88 | 1.19 |
| N=C(OC1CN=CN1)[SiH2]Cl | 1.98 | 0.47 |
| N/C(OC1CNC=N1)=[SiH]\Cl | 2.39 | 1.62 |